[1,3] hydrogen shift, calculated barrier and reaction energy (gas phase, electronic energies; closed-shell steps only; from a machine-learned potential)

barrier, reaction energy in eV
CN(C)C1CC(=O)NC1=O>>CN(C)C1C=C(O)NC1=O  3.50 ± 0.03  1.12 ± 0.03
CC(=O)OC1CC(=O)NC1=O>>CC(=O)OC1CC(O)=NC1=O  2.36 ± 0.03  0.71 ± 0.03
CC1=COC(S)=NS1>>CC1=COC(=S)NS1  1.35 ± 0.02  -0.09 ± 0.02
N#Cc1ccc(C2CC(=O)NC2=O)cc1>>N#Cc1ccc(C2CC(=O)N=C2O)cc1  2.37 ± 0.05  0.69 ± 0.05
O=C1CC(C(F)(F)F)C(=O)N1>>O=C1CC(C(F)(F)F)C(O)=N1  2.40 ± 0.03  0.70 ± 0.03
NC1(C(=S)CBr)CO1>>NC1(/C(S)=C\Br)CO1  2.64 ± 0.02  0.21 ± 0.02
O=C1CC(F)C(=O)N1>>O=C1CC(F)=C(O)N1  3.71 ± 0.02  1.16 ± 0.02
C=C(SC#N)C(=O)/C=N/C>>C=C(SC#N)C(O)=C=NC  3.11 ± 0.03  1.00 ± 0.03
C=C(S)O[C@@H]1CC[C@@H](C)O1>>CC(=S)O[C@@H]1CC[C@@H](C)O1  2.06 ± 0.03  -0.66 ± 0.03
CC(=O)OC1CC(=O)NC1=O>>CC(=O)OC1CC(=O)N=C1O  2.43 ± 0.03  0.73 ± 0.03
NC(=O)C1CC(=O)NC1=O>>NC(=O)C1CC(O)=NC1=O  2.31 ± 0.03  0.64 ± 0.03
O=C1CC(Br)C(=O)N1>>O=C1CC(Br)C(O)=N1  2.40 ± 0.02  0.69 ± 0.02
CC[C@@H](Cl)[C@@](C)(N)CC>>CC[C-](Cl)C(C)([NH3+])CC  2.88 ± 0.03  2.80 ± 0.03
C[C@@H](O)[C@H](C)[C@]1(C=O)BO1>>C[C@@H](O)[C@H](C)[C@]1(C#[O+])[BH2-]O1  1.39 ± 0.03  0.77 ± 0.03
C#CC(=N)NCC>>C#C/C(N)=N\CC  2.02 ± 0.02  0.04 ± 0.02